Computed reactions and their energies (gas phase, electronic energies; products apart; machine-learned potential, ±0.6 kcal/mol)

Start: B[C@@]1(C=C)O[C@@]1(C)CC
1. B/C(=C/C)OC(=C)CC; ΔE = -11 kcal/mol
2. [BH2-]=C(C=C)/[O+]=C(/C)CC; ΔE = +19 kcal/mol
3. BC1=CCOC1(C)CC; ΔE = -26 kcal/mol
4. B/C(=C\C)OC(=C)CC; ΔE = -9 kcal/mol
5. BC(O)(C=C)C(=C)CC; ΔE = -5 kcal/mol
6. BC(=C=C)C(C)(O)CC; ΔE = -5 kcal/mol


Start: C[C@@H](C=O)[C@](C)(O)Br
1. Br.C/C(O)=C(\C)C=O; ΔE = +9 kcal/mol
2. Br.CC(=O)C(C)C=O; ΔE = +12 kcal/mol
3. C/C=C/O.CC(=O)Br; ΔE = +18 kcal/mol
4. C/C(=C/O)C(C)(O)Br; ΔE = +9 kcal/mol
5. C/C(Br)=C(/C)C=O.O; ΔE = +16 kcal/mol
6. C=C(Br)C(C)C=O.O; ΔE = +21 kcal/mol


Start: CC(C)=CONO[SiH3]
1. CC(C)=CO[SiH3].N=O; ΔE = -3 kcal/mol


Start: CCC(O)(CC=N)NC
1. C=CN.CCC(=O)NC; ΔE = -2 kcal/mol
2. CCC(=O)CC=N.CN; ΔE = +11 kcal/mol
3. CC/C(CC=N)=N\C.O; ΔE = +12 kcal/mol
4. CC/C(CC=N)=N/C.O; ΔE = +12 kcal/mol
5. CC/C(=C\C=N)NC.O; ΔE = +9 kcal/mol
6. CC.CNC(=O)CC=N; ΔE = -4 kcal/mol


Start: ClC#C[C@@]1(Cl)[C@@H]2NO[C@@H]21
1. ClC#CC1=CONC1Cl; ΔE = -43 kcal/mol
2. ClC#C[C@]1(Cl)[C@H]2CON21; ΔE = -1 kcal/mol


Start: CCC#CNS
1. CCC=C=[NH+][S-]; ΔE = +3 kcal/mol
2. CCC(S)=C=N; ΔE = -26 kcal/mol